Calculated relative energies of isomers, kJ/mol (electronic energies, gas phase; best shapes found; machine-learned potential, ±3 kJ/mol)

C=C1NP2CC1(C)CO2  0
CC1=NPCC1(C)C=O  93
C=C1NPCC1(C)C=O  104
CC12COCC1=NPC2  128
C=C1NP2C[C@]1(C)[C@@H]2O  144
C[C@]12CPN=C1C[C@H]2O  190
C=C=NPC/C(C)=C\O  227
C=C1N2PC[C@]1(C)[C@H]2O  238